Easiest reactions found, calculated (electronic energies, gas phase; products apart; closed-shell steps only)

{"reactant": "CCN1CCCC1=S", "reactions_kcal_mol": [{"product": "C=C.SC1=NCCC1", "barrier": 61, "reaction_energy": 36, "error": 1, "type": "loss of ethylene"}, {"product": "CCN1CCC=C1S", "barrier": 66, "reaction_energy": 25, "error": 1, "type": "[1,3] hydrogen shift"}, {"product": "CC[NH+]1CCC=C1[S-]", "barrier": 84, "reaction_energy": 33, "error": 1, "type": "hydrogen shift"}, {"product": "C=CC/C(S)=N/CC", "barrier": 85, "reaction_energy": 28, "error": 2}, {"product": "C=C.S=C1CCCN1", "barrier": 89, "reaction_energy": 26, "error": 1, "type": "loss of ethylene"}, {"product": "CC/N=C/CCC=S", "barrier": 89, "reaction_energy": 32, "error": 1}]}
{"reactant": "COC(O)(CS(C)(=O)=O)c1ccco1", "reactions_kcal_mol": [{"product": "COC(O)(C=S(C)(=O)O)c1ccco1", "barrier": 62, "reaction_energy": 41, "error": 1, "type": "[1,3] hydrogen shift"}, {"product": "CO/C(=C/S(C)(=O)=O)c1ccco1.O", "barrier": 65, "reaction_energy": 18, "error": 1, "type": "loss of water"}, {"product": "C=S(C)(=O)OC1C=CO/C1=C(\\O)OC", "barrier": 85, "reaction_energy": 69, "error": 1, "type": "[3,3] sigmatropic shift"}, {"product": "COS1(C)(=O)CC(O)(c2ccco2)O1", "barrier": 89, "reaction_energy": 40, "error": 1}]}
{"reactant": "COC(O)CS(C)=O", "reactions_kcal_mol": [{"product": "COC=O.[CH2-][S+](C)O", "barrier": 42, "reaction_energy": 31, "error": 1}, {"product": "CO.CS(=O)CC=O", "barrier": 48, "reaction_energy": 19, "error": 1, "type": "loss of methanol"}, {"product": "COC(O)[CH-][S+](C)O", "barrier": 52, "reaction_energy": 31, "error": 1, "type": "[1,3] hydrogen shift"}, {"product": "[CH2-][S+](O)CC(O)OC", "barrier": 53, "reaction_energy": 29, "error": 1, "type": "[1,3] hydrogen shift"}, {"product": "CO/C=C/S(C)=O.O", "barrier": 68, "reaction_energy": 21, "error": 1, "type": "loss of water"}]}
{"reactant": "C#CCC(O)OC", "reactions_kcal_mol": [{"product": "C=C=C.COC=O", "barrier": 45, "reaction_energy": 2, "error": 1}, {"product": "C#CCC=O.CO", "barrier": 48, "reaction_energy": 17, "error": 1, "type": "loss of methanol"}, {"product": "C=C1CC(OC)O1", "barrier": 77, "reaction_energy": -7, "error": 1}]}
{"reactant": "CNP/C(C)=C/NF", "reactions_kcal_mol": [{"product": "C=C(C=N)PNC.F", "barrier": 33, "reaction_energy": -36, "error": 1, "type": "loss of hydrogen fluoride"}]}
{"reactant": "N[C@@H]1C[C@H](PF)C(=O)O1", "reactions_kcal_mol": [{"product": "N=CCC(PF)C(=O)O", "barrier": 42, "reaction_energy": 9, "error": 1}, {"product": "N[C@@H]1C[C@@H](C=O)P(F)O1", "barrier": 74, "reaction_energy": -12, "error": 1}, {"product": "CC(PF)C(=O)OC=N", "barrier": 109, "reaction_energy": 16, "error": 1}]}